Loss of hydrogen cyanide, calculated reaction energy and barrier (electronic energies, gas phase; products apart; closed-shell steps only; machine-learned potential, ±0.02 eV)

(reaction energy, barrier; eV)
- CC1C=NN1C=N → C#N.CC1C=NN1: 0.71, 2.88
- C=CC1(N=C)CNO1 → C#N.C/C=C1/CNO1: 0.18, 2.00
- C=NC(C)(N)C=O → C#N.C/C(N)=C/O: 0.41, 1.84
- C=NN(CF)/C(C)=C\O → C#N.C/C(=C/O)NCF: -0.52, 3.04
- CC1C=NN1C=N → C#N.CC1CN=N1: 0.63, 2.42
- COC(=O)C(Cl)OC=N → C#N.COC(=O)C(O)Cl: 0.27, 2.63